Retro-[2+2] cycloaddition, calculated (gas phase, no zero-point energy; products apart; closed-shell steps only; machine-learned potential, ±2 kJ/mol)

(reaction energy; kJ/mol)
COC1(Cl)CNO1>>C=N.COC(=O)Cl  -172
O=C(Br)C1(Cl)CCO1>>C=C(Cl)C(=O)Br.C=O  56
N=C1OC(CN)C1=C=O>>N=C=C=C=O.NCC=O  72
O=C[C@@H]1NC(=O)[C@@H]1Br>>N=C=O.O=C/C=C\Br  25
C[C@@H]1NC[C@H]2O[C@H](Cl)[C@@]12C>>CC1=CCNC1C.O=CCl  27
C[C@@H]1SC[C@@H]1C#N>>C/C=C\C#N.C=S  114